Lowest calculated barriers found (electronic energies, gas phase; products apart; ±0.5 kcal/mol)

**N=C=C(O)C(N)Br**

| product | reaction energy (kcal/mol) | barrier (kcal/mol) |
|---|---|---|
| NC(Br)C([O-])=C=[NH2+] | 10 | 41 |
| N#CC(=O)C(N)Br.[H][H] | 3 | 67 |
| N[C@@H](Br)[C@]1(O)C=N1 | 6 | 67 |
| N=C=CO.N=CBr | 28 | 76 |
| N=C=C=O.NCBr | 32 | 113 |